Isomers by computed energy, kcal/mol (gas phase, electronic energies; best shapes found)

| isomer | energy |
|---|---|
| CC(=O)COC(=O)O | 0.0 |
| CC(C=O)OC(=O)O | 4.0 ± 0.3 |
| C=C(CO)OC(=O)O | 16.1 ± 0.3 |
| CC1(OC(=O)O)CO1 | 21.1 ± 0.3 |

---

| isomer | energy |
|---|---|
| C/C=C/C(C)(CBr)C(C)C | 0.0 |
| C=CCC(C)(CBr)C(C)C | 2.9 ± 0.7 |
| CC(C)C(C)(CBr)C1CC1 | 10.6 ± 0.7 |

---

| isomer | energy |
|---|---|
| C=COCOC(=O)O | 0.0 |
| O=C1OCCOCO1 | 2.1 ± 0.3 |
| O[C@]12OCO[C@H]1CO2 | 21.3 ± 0.3 |

---

| isomer | energy |
|---|---|
| CC(C)(Cl)NBO | 0.0 |
| CC(N)(Cl)CBO | 19.2 ± 0.5 |
| CC(=[NH2+])C[BH-](O)Cl | 19.6 ± 0.5 |

---

| isomer | energy |
|---|---|
| C/C=C(/C)OC(N)=S | 0.0 |
| C=C1O[C@H](N)S[C@@H]1C | 7.6 ± 0.6 |
| C/C=C(/C)OC(=N)S | 12.8 ± 0.6 |
| CC(=O)C(C)S[C]N | 29.0 ± 0.6 |

---

| isomer | energy |
|---|---|
| C[BH-]1CC/C(=[O+]/C[SiH3])O1 | 0.0 |
| CCC1(OC[SiH3])CBO1 | 1.6 ± 0.6 |
| CCBCC(=O)OC[SiH3] | 8.2 ± 0.6 |
| OC1(OC[SiH3])CBCC1 | 17.3 ± 0.6 |

---

| isomer | energy |
|---|---|
| CC1CCC[Si](C)(C)C1 | 0.0 |
| C[C@H]1C[C@@H](C)[Si](C)(C)C1 | 4.5 ± 0.6 |
| CC1C(C)(C)C[Si]1(C)C | 19.2 ± 0.6 |
| C=C[Si](C)(C)CC(C)C | 20.4 ± 0.6 |
| C=C[Si](C)(C)C(C)(C)C | 21.1 ± 0.6 |

---

| isomer | energy |
|---|---|
| O=C(O)C1C=CS1 | 0.0 |
| O=C1O[C@H]2CS[C@@H]12 | 5.9 ± 0.5 |
| O=C=CSCC=O | 12.7 ± 0.5 |
| C=COC(=O)C=S | 13.1 ± 0.5 |
| O=C1O[C@H]1[C@H]1CS1 | 22.7 ± 0.5 |

---

| isomer | energy |
|---|---|
| COSC(C)(C)/N=C/[SiH3] | 0.0 |
| COSC(C)(C)N1C[SiH2]1 | 2.7 ± 0.7 |
| COSC(C)(C)NC=[SiH2] | 18.9 ± 0.6 |

---

| isomer | energy |
|---|---|
| O=CC1(S)C=CC1=O | 0.0 |
| O=C1C=CC1(O)C=S | 4.8 ± 0.6 |
| O=C1CC=C1OC=S | 6.2 ± 0.6 |
| O=C1C=C[C@]12O[C@H]2S | 21.2 ± 0.6 |
| O=C=C/C=C1/OC1S | 27.1 ± 0.6 |